Easiest reactions found, calculated (gas phase, electronic energies; reactants and products apart)

**C=C(C)C.C=[O+][O-]**
* CC1(C)CCOO1, Ea = -1.2 ± 0.3 kcal/mol, ΔE = -67.8 ± 0.3 kcal/mol  ([3+2] cycloaddition)
* CC1(C)COOC1, Ea = 2.1 ± 0.3 kcal/mol, ΔE = -63.3 ± 0.3 kcal/mol  ([3+2] cycloaddition)
* C=O.CC1(C)CO1, Ea = 11.0 ± 0.4 kcal/mol, ΔE = -80.6 ± 0.3 kcal/mol
* C=C(C)CCOO, Ea = 22.9 ± 0.3 kcal/mol, ΔE = -50.4 ± 0.3 kcal/mol  (addition)

---

**C/C=C/CF.O=CO**
* CC(CCF)OC=O, Ea = 32.6 ± 0.6 kcal/mol, ΔE = -17.9 ± 0.6 kcal/mol  (addition)
* CCC(CF)OC=O, Ea = 37.6 ± 0.6 kcal/mol, ΔE = -15.6 ± 0.6 kcal/mol  (addition)
* C=CC(CF)C(O)O, Ea = 42.2 ± 0.6 kcal/mol, ΔE = -0.9 ± 0.6 kcal/mol  (addition)
* CC(/C=C\F)C(O)O, Ea = 44.7 ± 0.6 kcal/mol, ΔE = -1.1 ± 0.6 kcal/mol  (addition)
* CC(/C=C\F)OCO, Ea = 55.7 ± 0.6 kcal/mol, ΔE = 10.8 ± 0.6 kcal/mol  (addition)

---

**C/C=C/CN.O=CO**
* CCC(CN)OC=O, Ea = 34.9 ± 0.6 kcal/mol, ΔE = -16.7 ± 0.6 kcal/mol  (addition)
* C=CC(CN)C(O)O, Ea = 38.7 ± 0.6 kcal/mol, ΔE = -1.3 ± 0.6 kcal/mol  (addition)
* CC(/C=C\N)C(O)O, Ea = 40.0 ± 0.6 kcal/mol, ΔE = -9.9 ± 0.6 kcal/mol  (addition)

---

**C=C(C)CC#N.O=CO**
* C=C(C)CC(=N)OC=O, Ea = 22.9 ± 0.6 kcal/mol, ΔE = -0.2 ± 0.6 kcal/mol  (addition)
* CC(C)(CC#N)OC=O, Ea = 32.3 ± 0.6 kcal/mol, ΔE = -17.0 ± 0.6 kcal/mol  (addition)
* C/C(=C/C#N)CC(O)O, Ea = 37.5 ± 0.6 kcal/mol, ΔE = -4.9 ± 0.6 kcal/mol  (addition)
* C/C(=C\C#N)CC(O)O, Ea = 38.2 ± 0.6 kcal/mol, ΔE = -4.0 ± 0.6 kcal/mol  (addition)
* C=C(CC#N)CC(O)O, Ea = 39.6 ± 0.6 kcal/mol, ΔE = -2.3 ± 0.6 kcal/mol  (addition)
* CC(CC#N)COC=O, Ea = 41.4 ± 0.6 kcal/mol, ΔE = -14.9 ± 0.6 kcal/mol  (addition)
* C/C(=C\C#N)COCO, Ea = 59.8 ± 0.6 kcal/mol, ΔE = 10.1 ± 0.6 kcal/mol  (addition)
* C/C(=C/C=O)CC#N.O, Ea = 73.5 ± 0.6 kcal/mol, ΔE = 8.0 ± 0.6 kcal/mol